[R]C=CC=C with phosphine (addition): computed barriers for 11 substituents R (gas phase, no zero-point energy; relative to separate molecules; lowest routes found)

R = acetamido: C=C/C=C/NC(C)=O.P → C/C=C\C(P)NC(C)=O

R,barrier / kcal/mol,reaction energy / kcal/mol
dihydroxyboryl,33.4 ± 0.6,-22.5 ± 0.6
methylthio,33.7 ± 2.1,-19.6 ± 0.5
acetamido,33.9 ± 0.6,-16.8 ± 0.6
propargyl,33.9 ± 0.6,-21.4 ± 0.6
chloromethyl,34.1 ± 0.5,-22.0 ± 0.5
ethyl,34.1 ± 2.1,-21.3 ± 0.5
trifluoromethoxy,34.1 ± 0.7,-20.0 ± 0.7
carboxymethyl,34.5 ± 2.1,-21.8 ± 0.6
tert-butyl,34.8 ± 2.1,-20.1 ± 0.6
H,34.9 ± 2.0,-23.1 ± 0.3
2-hydroxyethyl,35.5 ± 0.6,-20.4 ± 0.6